Loss of formaldehyde: 10 computed examples (electronic energies, gas phase; products apart; closed-shell steps only; from a machine-learned potential)

(barrier, reaction energy; kcal/mol)
- C/C(C[SiH3])=C(\F)NCO → C=O.CC(C[SiH3])C(=N)F: 42.7 ± 0.6, 9.2 ± 0.6
- C=CPC#CCOCO → C=CPC#CCO.C=O: 49.6 ± 0.6, 17.5 ± 0.6
- C/C(C[SiH3])=C(\F)NCO → C/C(C[SiH3])=C(/N)F.C=O: 49.6 ± 0.6, 17.5 ± 0.6
- C=C1NS[C@@H](C)C[C@]1(C)OC → C=O.CC1=C(C)NSC(C)C1: 52.9 ± 0.8, 8.8 ± 0.8
- N#CC(=O)OCN → C=O.N#CC(N)=O: 54.1 ± 0.5, 16.2 ± 0.5
- COC(=O)N(C)OC → C/N=C(\O)OC.C=O: 56.7 ± 0.6, -6.9 ± 0.6
- C=C/C(CO)=C(/C)SC → C=O.CC=C=C(C)SC: 56.8 ± 0.7, 29.0 ± 0.6
- O=C(O)OCCl → C=O.O=C(O)Cl: 59.7 ± 0.5, 25.1 ± 0.4
- C#CCCOC(=O)O → C=C=CC(=O)O.C=O: 67.6 ± 0.3, 23.1 ± 0.3
- CC(C)(C)C=O → C=C(C)C.C=O: 80.4 ± 0.3, 31.1 ± 0.2